Calculated start, saddle point and product (gas phase, electronic energies; machine-learned potential, ±1.3 kcal/mol)

CC1[SiH2]C1=C=C=O → C/C=C1/[SiH2]C1=C=O ([1,3] shift of a group)

Start (Å)
C -0.14 1.30 -1.27
C 0.24 -0.12 -0.91
Si 1.61 -0.76 0.20
C -0.22 -0.67 0.41
C -1.32 -0.54 1.12
C -1.91 -0.77 2.27
O -2.62 -0.86 3.18
H -1.21 1.37 -1.48
H 0.08 1.98 -0.45
H 0.40 1.64 -2.15
H 0.09 -0.84 -1.71
H 2.43 0.14 1.02
H 2.27 -2.00 -0.20

Saddle point (Å), 19.6 kcal/mol above the start
C -0.78 1.14 -1.59
C 0.10 0.07 -1.06
Si 1.72 -1.12 0.55
C 0.09 -0.36 0.28
C -0.79 0.09 1.24
C -1.14 -0.12 2.45
O -1.61 -0.18 3.54
H -1.64 0.69 -2.09
H -1.16 1.75 -0.78
H -0.26 1.75 -2.33
H 0.74 -0.46 -1.75
H 2.29 -1.12 1.90
H 2.13 -2.24 -0.32

Product (Å), -23.7 kcal/mol from the start
C -1.04 1.20 -1.30
C 0.22 0.40 -1.22
Si 1.64 -1.34 0.89
C 0.59 -0.30 -0.15
C 0.02 -0.56 1.19
C -1.05 -0.36 1.89
O -2.00 -0.20 2.55
H -1.72 0.78 -2.05
H -1.56 1.23 -0.35
H -0.83 2.23 -1.61
H 0.88 0.40 -2.08
H 2.82 -0.79 1.56
H 1.70 -2.80 0.71

Bond lengths, start to saddle to product (Å; atoms in order): C2-Si3 1.88, 2.57, 3.08; Si3-C5 3.08, 2.87, 1.82